Computed barriers and reaction energies (electronic energies, gas phase; products apart; machine-learned potential)

COC1=[C:1](C)C[CH2:2]C=C1 → COC1=CC=[CH:2]C[CH:1]1C ([1,5] hydrogen shift): broken C2–H3; formed C1–H3; barrier 43.0 ± 0.4 kcal/mol, reaction energy -3.9 ± 0.4 kcal/mol

COC1=[C:1](C)[CH2:2]C[CH:3]=C1 → COC1=C[C@@H:3]2C[C@@H:2]2[C@@H:1]1C (rearrangement): broken C2–H4; formed C1–H4, C2–C3; barrier 69.2 ± 0.4 kcal/mol, reaction energy 9.3 ± 0.4 kcal/mol

C[C:3]1=C([O:2][CH3:1])C=CCC1 → C[C:3]1([CH3:1])CCC=CC1=[O:2] ([1,3] shift of a group): broken C1–O2; formed C1–C3; barrier 73.9 ± 2.0 kcal/mol, reaction energy -25.8 ± 0.4 kcal/mol

CCON(C[SH:2])C(Cl)=[CH2:1] → CCO/[N+](C[S-:2])=C(\Cl)[CH3:1] ([1,5] hydrogen shift): broken S2–H3; formed C1–H3; barrier 27.6 ± 0.6 kcal/mol, reaction energy 20.7 ± 0.7 kcal/mol

C[CH2:4][O:3][N:2](CS)C(Cl)=[CH2:1] → C[CH:4]=[O:3].SC/[N:2]=C(/Cl)[CH3:1] (loss of acetaldehyde): broken N2–O3, C4–H5; formed C1–H5; barrier 36.4 ± 0.7 kcal/mol, reaction energy -32.2 ± 0.6 kcal/mol

C=C(Cl)[N:1](C[SH:2])OCC → C=C(Cl)[NH+:1](C[S-:2])OCC ([1,3] hydrogen shift): broken S2–H3; formed N1–H3; barrier 40.0 ± 0.6 kcal/mol, reaction energy 33.9 ± 0.6 kcal/mol

C=C(Cl)[N:1]([CH2:2]S)[O:3]CC → C=C(Cl)/[N:1]=[CH:2]/S.CC[OH:3] (loss of ethanol): broken N1–O3, C2–H4; formed O3–H4; barrier 63.1 ± 0.6 kcal/mol, reaction energy -24.4 ± 0.6 kcal/mol

C=C(Cl)[N:1]([CH2:2][SH:3])[O:4]CC → C=C(Cl)[N:1]([CH2:2][O:4]CC)[SH:3] (rearrangement): broken N1–O4, C2–S3; formed N1–S3, C2–O4; barrier 64.3 ± 0.7 kcal/mol, reaction energy -21.3 ± 0.6 kcal/mol